Lowest calculated barriers found (gas phase, electronic energies; products apart; machine-learned potential, ±0.02 eV)

reactant: C=CC(N)(N)C=N
product: C#N.CC=C(N)N
barrier: 1.81 eV
reaction energy: 0.04 eV

reactant: C=CC(N)(N)C=N
product: C=CC(=N)C=N.N
barrier: 2.24 eV
reaction energy: 0.45 eV

reactant: C=CC(N)(N)C=N
product: NC1(N)[C@H]2CN[C@H]21
barrier: 3.26 eV
reaction energy: 1.08 eV

reactant: C=CC(N)(N)C=N
product: C[C@H]1N[C@]1(N)C=N
barrier: 3.45 eV
reaction energy: 0.22 eV

reactant: C=CC(N)(N)C=N
product: NC1(N)C=NCC1
barrier: 3.80 eV
reaction energy: -0.67 eV